Computed reactions, easiest found (electronic energies, gas phase; reactants and products apart; closed-shell steps only)

NOC#CSBr.O=CC1=NCC1
  NO[C@@]1([C]SBr)N2CC[C@@]21C=O   barrier 21.3 ± 0.8 kcal/mol   ΔE -17.6 ± 0.9 kcal/mol

* * *

CC(O)OC(N)=S
  CC=O.NC(=O)S   barrier 19.8 ± 0.5 kcal/mol   ΔE 13.4 ± 0.5 kcal/mol
  C=CO.NC(=O)S   barrier 41.7 ± 0.5 kcal/mol   ΔE 22.6 ± 0.5 kcal/mol
  CC(O)OC(=N)S   barrier 46.2 ± 0.5 kcal/mol   ΔE 12.6 ± 0.5 kcal/mol

* * *

NCC(O)(CO)CO
  NC/C(=C\O)CO.O   barrier 76.3 ± 0.6 kcal/mol   ΔE 12.0 ± 0.6 kcal/mol
  NCC(O)(C=O)CO.[H][H]   barrier 94.8 ± 0.6 kcal/mol   ΔE 27.0 ± 0.6 kcal/mol
  CN.O=C(CO)CO   barrier 99.1 ± 0.6 kcal/mol   ΔE 17.0 ± 0.6 kcal/mol
  C=O.NCC(O)CO   barrier 101.5 ± 0.6 kcal/mol   ΔE 24.2 ± 0.6 kcal/mol
  N[C@@H]1C[C@@]1(O)CO.O   barrier 101.9 ± 2.1 kcal/mol   ΔE 21.2 ± 0.6 kcal/mol
  N=CC(O)(CO)CO.[H][H]   barrier 104.7 ± 0.6 kcal/mol   ΔE 33.7 ± 0.6 kcal/mol
  C=N.OCC(O)CO   barrier 113.9 ± 0.7 kcal/mol   ΔE 28.3 ± 0.6 kcal/mol